Retro-[2+2] cycloaddition, calculated barrier and reaction energy (gas phase, electronic energies; products apart; closed-shell steps only)

barrier, reaction energy in kcal/mol
CC[C@@H]1CO[C@H]1C → C=CCC.CC=O: 65.6 ± 0.3, 6.1 ± 0.3
C[C@@]1(O)CC[C@H]1C[SiH2]S → C/C(O)=C\C[SiH2]S.C=C: 68.5 ± 2.1, 21.7 ± 0.6
C[C@@H]1C[C@](C)(CC=S)O1 → C=C(C)CC=S.CC=O: 58.5 ± 0.6, 11.1 ± 0.6
CO[C@@]12CC[C@@H]1CO2 → C=O.COC1=CCC1: 50.7 ± 0.3, 17.4 ± 0.3
C[C@@]1(N=O)OC(=O)[C@H]1O → C/C(=C\O)N=O.O=C=O: 37.0 ± 0.7, -24.9 ± 0.6
CC1(S)OC(=O)O1 → CC(=O)S.O=C=O: 23.8 ± 0.5, -23.0 ± 0.5